[1,2] hydrogen shift, calculated barrier and reaction energy (gas phase, electronic energies; closed-shell steps only; machine-learned potential, ±3 kJ/mol)

(barrier, reaction energy; kJ/mol)
- O=C(C=S)/C([O-])=C1/C=C=[NH+]C1 → O=C(C=S)C(=O)C1=CC=NC1: 192, -154
- O=C=C1N=CC=N1 → O=C=C1N=C[C]N1: 346, 182
- CN(S)C(C)(CN)OCCl → C[NH+]([S-])C(C)(CN)OCCl: 168, 15
- C[C@H]1CN=C(F)[C@]1(C)N → C[C@H]1C=[NH+][C-](F)[C@]1(C)N: 357, 190
- ClC#CC1=[PH]2C=C12 → ClC#CC1C2=CP21: 95, -36
- N[C@H]1C(=S)C[C@@H]2C[C@@H]21 → [NH2+]=C1[C@@H]([S-])C[C@@H]2C[C@H]12: 132, 48
- CN1CCC([SiH3])C=C1CF → [CH2-][NH+]1CCC([SiH3])C=C1CF: 357, 264
- O=NCOC(=O)F → O=C(F)O/C=[NH+]/[O-]: 248, 14
- N[C@]1(CF)C(=O)CN[C@H]1Br → N[C@]1(CF)[C@@H]([O-])C=[NH+][C@H]1Br: 227, 217
- OC#CC(F)C1=CNO1 → OC#C[C@H](F)[C@H]1[C]NO1: 255, 105
- C[C@H](Br)S[C@H](C)NO → C[C@H](Br)S[C@H](C)[NH2+][O-]: 431, 83
- CC1=NCNC=C1F → CC1=C(F)[CH-][NH+]=CN1: 327, 167